Computed barriers and reaction energies (gas phase, no zero-point energy; products apart; closed-shell steps only)

C/[C:1](Br)=C/[CH2:2][O:3][CH3:4]>>C[CH:1](Br)C=[CH2:2].[O:3]=[CH2:4]
broken C2-O3, C4-H5; formed C1-H5
Ea = 214 ± 2 kJ/mol   ΔE 39 ± 2 kJ/mol

COC/C=[C:1](/[CH3:2])[Br:3]>>COCC=[C:1]=[CH2:2].[BrH:3]
broken C1-Br3, C2-H4; formed Br3-H4
Ea = 266 ± 2 kJ/mol   ΔE 141 ± 2 kJ/mol

C/C(Br)=[CH:1]/[CH2:2][O:3]C>>CC(Br)=[C:1]=[CH2:2].C[OH:3]
broken C1-H4, C2-O3; formed O3-H4
Ea = 300 ± 2 kJ/mol   ΔE 120 ± 2 kJ/mol

C[O:3][CH2:2]/C=C(\Br)[CH3:1]>>BrC(C=[CH2:2])=[CH2:1].C[OH:3]
broken C1-H4, C2-O3; formed O3-H4
Ea = 342 ± 2 kJ/mol   ΔE 65 ± 2 kJ/mol

C/C(Br)=C/[CH2:1][O:2][CH3:3]>>C/C(Br)=C/[CH:1]=[O:2].[CH4:3]
broken C1-H4, O2-C3; formed C3-H4
Ea = 378 ± 9 kJ/mol   ΔE -15 ± 2 kJ/mol


C[Si](C)(C)/[C:2](C)=[CH:1]/N>>C[Si](C)(C)[CH:2](C)[C:1]N
broken C1-H3; formed C2-H3
Ea = 267 ± 2 kJ/mol   ΔE 145 ± 2 kJ/mol

C[Si](C)(C)/[C:1](C)=C/[NH2:2]>>C[Si](C)(C)[CH:1](C)C=[NH:2]
broken N2-H3; formed C1-H3
Ea = 298 ± 2 kJ/mol   ΔE 5 ± 2 kJ/mol

C[Si:3](C)(C)/[C:1](=C/N)[CH3:2]>>C[Si:3](C)(C)[CH2:2]/[CH:1]=C\N
broken C1-Si3, C2-H4; formed C1-H4, C2-Si3
Ea = 312 ± 3 kJ/mol   ΔE 9 ± 2 kJ/mol

C[Si](C)(/[C:2](C)=[CH:1]/N)[CH3:3]>>C[Si]1(C)[C@H:2](C)[C@@H:1](N)[CH2:3]1
broken C3-H4; formed C1-C3, C2-H4
Ea = 338 ± 2 kJ/mol   ΔE 44 ± 2 kJ/mol

C/C(=C\N)[Si:1](C)([CH3:2])[CH3:3]>>C/C(=C\N)[Si:1](C)=[CH2:3].[CH4:2]
broken Si1-C2, C3-H4; formed C2-H4
Ea = 376 ± 2 kJ/mol   ΔE 210 ± 2 kJ/mol

C/C(=C\[NH2:1])[Si:2](C)(C)[CH3:3]>>CC(C=[NH:1])=[Si:2](C)C.[CH4:3]
broken N1-H4, Si2-C3; formed C3-H4
Ea = 406 ± 2 kJ/mol   ΔE 191 ± 2 kJ/mol


CC(/C=[C:1](/C)OC(F)(F)F)=[CH2:2]>>CC1=C[C:1](C)(OC(F)(F)F)[CH2:2]1
formed C1-C2
Ea = 215 ± 3 kJ/mol   ΔE 25 ± 3 kJ/mol

C=C(C)/C=[C:1](/C)[O:2][C:3](F)(F)[F:4]>>C=C(C)/C=[C:1](/C)[F:4].F[C:3](F)=[O:2]
broken C1-O2, C3-F4; formed C1-F4
Ea = 292 ± 3 kJ/mol   ΔE 36 ± 3 kJ/mol

C=C(C)/C=[C:1](/[CH3:2])[O:3]C(F)(F)F>>C=C(C)C=[C:1]=[CH2:2].FC(F)(F)[OH:3]
broken C1-O3, C2-H4; formed O3-H4
Ea = 306 ± 3 kJ/mol   ΔE 109 ± 3 kJ/mol


C(=C(\Oc1ccccc1)[CH3:1])/[S:2][CH3:3]>>C(C(Oc1ccccc1)=[CH2:1])=[S:2].[CH4:3]
broken C1-H4, S2-C3; formed C3-H4
Ea = 287 ± 9 kJ/mol   ΔE 78 ± 4 kJ/mol

CS/[CH:1]=C(\C)[O:2][c:3]1ccccc1>>CS[CH:1](C(C)=[O:2])[c:3]1ccccc1
broken O2-C3; formed C1-C3
Ea = 295 ± 9 kJ/mol   ΔE -76 ± 4 kJ/mol

C/C(Oc1ccccc1)=[CH:1]\[S:2][CH3:3]>>CC(Oc1ccccc1)=[CH2:1].[S:2]=[CH2:3]
broken C1-S2, C3-H4; formed C1-H4
Ea = 329 ± 9 kJ/mol   ΔE 111 ± 4 kJ/mol

CS/[CH:1]=C(\C)Oc1c[cH:2]cc[cH:3]1>>CS[C:1]1=C(C)OC2=C[CH2:2]C=C[CH:3]21
broken C1-H4; formed C1-C3, C2-H4
Ea = 370 ± 4 kJ/mol   ΔE 59 ± 4 kJ/mol


C/C(=C/[CH:1](C)C)c1ccnc[cH:2]1>>C/C(C=[C:1](C)C)=C1\C=CN=C[CH2:2]1
broken C1-H3; formed C2-H3
Ea = 221 ± 4 kJ/mol   ΔE 110 ± 4 kJ/mol


C/C(Br)=[CH:1]/S(C)=[O:2]>>C/C(Br)=[C-:1]/[S+](C)[OH:2]
broken C1-H3; formed O2-H3
Ea = 189 ± 2 kJ/mol   ΔE 135 ± 2 kJ/mol

C/C(Br)=C/S([CH3:1])=[O:2]>>C/C(Br)=C/[S+]([CH2-:1])[OH:2]
broken C1-H3; formed O2-H3
Ea = 212 ± 2 kJ/mol   ΔE 123 ± 2 kJ/mol

CS(/C=C(\Br)[CH3:1])=[O:2]>>C[S+](/C=C(\Br)[CH2-:1])[OH:2]
broken C1-H3; formed O2-H3
Ea = 244 ± 2 kJ/mol   ΔE 93 ± 2 kJ/mol

C/C(Br)=[CH:1]/[S:2](=O)[CH3:3]>>CC(Br)=[CH2:1].O=[S:2]=[CH2:3]
broken C1-S2, C3-H4; formed C1-H4
Ea = 336 ± 2 kJ/mol   ΔE 58 ± 2 kJ/mol

CS(=O)/[CH:1]=[C:2](\Br)[CH3:3]>>CS(=O)[CH:1]1[CH:2](Br)[CH2:3]1
broken C3-H4; formed C1-C3, C2-H4
Ea = 337 ± 9 kJ/mol   ΔE 27 ± 2 kJ/mol